Lowest calculated barriers found (gas phase, no zero-point energy; products apart; closed-shell steps only)

Reactions of C=C(O)CS

| product | barrier (kJ/mol) | reaction energy (kJ/mol) |
|---|---|---|
| CC1(O)CS1 | 191 ± 2 | -5 ± 1 |
| CC(=O)CS | 250 ± 2 | -44 ± 1 |
| C/C(O)=C/S | 304 ± 2 | -23 ± 1 |
| C=C=CS.O | 334 ± 1 | 128 ± 1 |
| C=C1CS1.O | 358 ± 2 | 97 ± 1 |
| C=C=O.CS | 384 ± 1 | 73 ± 2 |

Reactions of C=C(O)CN(C)C

| product | barrier (kJ/mol) | reaction energy (kJ/mol) |
|---|---|---|
| CC(=O)CN(C)C | 255 ± 2 | -33 ± 2 |
| C=C=CN(C)C.O | 366 ± 2 | 128 ± 2 |
| C=C=O.CN(C)C | 396 ± 2 | 84 ± 2 |
| C/C=C(/O)CNC | 449 ± 2 | -2 ± 2 |
| C=C1CN(C)C1.O | 469 ± 2 | 105 ± 2 |

Reactions of C=CCC/C(O)=C\CN

| product | barrier (kJ/mol) | reaction energy (kJ/mol) |
|---|---|---|
| C[C@H]1CCC(=O)[C@@H]1CN | 175 ± 3 | -141 ± 3 |
| CC1CC/C(=C\CN)O1 | 223 ± 3 | -63 ± 3 |
| C=CCCC#CCN.O | 351 ± 3 | 109 ± 3 |
| C=CCC=C=CCN.O | 357 ± 3 | 114 ± 3 |

Reactions of C=C(O)Cc1ccc(OC)cc1

| product | barrier (kJ/mol) | reaction energy (kJ/mol) |
|---|---|---|
| COc1ccc(CC(C)=O)cc1 | 243 ± 2 | -47 ± 2 |
| COc1ccc([C@H]2C[C@H]2O)cc1 | 312 ± 2 | 58 ± 2 |

Reactions of N#CC/C(O)=C/c1ccco1

| product | barrier (kJ/mol) | reaction energy (kJ/mol) |
|---|---|---|
| N#CCC(=O)/C=C1\CC=CO1 | 130 ± 3 | 26 ± 3 |
| N#CCC(=O)C=C=C/C=C\O | 230 ± 3 | 129 ± 3 |
| C=C=N.O=C=Cc1ccco1 | 258 ± 3 | 201 ± 3 |
| CC#N.O=C=Cc1ccco1 | 416 ± 3 | 84 ± 3 |
| N#CCC(O)=C=C1CC=CO1 | 428 ± 3 | 157 ± 3 |

Reactions of COc1ccc(C/C(O)=C/C(C)=O)cc1

| product | barrier (kJ/mol) | reaction energy (kJ/mol) |
|---|---|---|
| COc1ccc(CC(=O)/C=C(/C)O)cc1 | 13 ± 3 | -3 ± 3 |
| CC(=O)C=C=O.COc1ccc(C)cc1 | 405 ± 3 | 107 ± 3 |

Reactions of C/C(O)=C/F

| product | barrier (kJ/mol) | reaction energy (kJ/mol) |
|---|---|---|
| CC=C=O.F | 275 ± 2 | 27 ± 1 |
| CC(F)[C]O | 330 ± 2 | 179 ± 1 |
| C=C=CF.O | 366 ± 1 | 146 ± 1 |
| C.O=C=CF | 417 ± 2 | 132 ± 1 |

Reactions of CC#C/C=C(/O)CO

| product | barrier (kJ/mol) | reaction energy (kJ/mol) |
|---|---|---|
| CC=C=C/C(O)=C/O | 208 ± 1 | -4 ± 1 |
| CC#CCC(=O)CO | 245 ± 1 | -30 ± 1 |
| CC=C=CC1(O)CO1 | 251 ± 1 | 61 ± 1 |
| CC#CCC1(O)CO1 | 284 ± 1 | 50 ± 1 |
| CC#CC1[C@H](O)[C@H]1O | 303 ± 1 | 69 ± 1 |
| CC#C[C@@H]1[C@@H](O)[C@H]1O | 313 ± 2 | 70 ± 1 |
| C=C(O)C=C=C(C)O | 332 ± 8 | -9 ± 1 |
| CC=C=CC(=O)CO | 333 ± 2 | -37 ± 1 |
| CC1=C=CC(O)CO1 | 369 ± 1 | 89 ± 1 |